Loss of ketene, calculated (gas phase, electronic energies; products apart; closed-shell steps only)

reaction energy, barrier in kcal/mol
- C=COC(C)=C=C=O → C=C=O.CC#CC=O: 18.0 ± 0.3, 56.2 ± 0.3
- C=C(O)OC=C=NC1CS1 → C=C=O.OC=C=NC1CS1: 13.1 ± 0.7, 46.3 ± 0.7
- C=C(O)OC1[SiH2]NS/C1=N\O → C=C=O.O/N=C1\SN[SiH2]C1O: 12.1 ± 0.8, 45.6 ± 0.8
- C=C(O)OC=C=NC1CS1 → C=C=O.O=C/C=N\C1CS1: -5.7 ± 0.7, 32.8 ± 0.7
- C=C(O)[C@H](CF)[C@H](C)OC → C=C=O.COC(C)CCF: 13.7 ± 0.7, 91.9 ± 0.7
- C=C(O)C1C=CO1 → C1=COC1.C=C=O: 19.3 ± 0.3, 56.2 ± 0.3